Isomers by computed energy, kcal/mol (gas phase, electronic energies; best shapes found; from a machine-learned potential, ±0.6 kcal/mol)

| isomer | energy |
|---|---|
| C/N=C(/C)CN=C=S | 0.0 |
| C/C(CC#N)=[N+](\C)[S-] | 10.2 |
| C=C(C)N(C)SC#N | 13.1 |